Calculated reactions, lowest barriers found (gas phase, electronic energies; reactants and products apart)

C=C(BC)C(C)(N)O

| product | barrier (kJ/mol) | reaction energy (kJ/mol) |
|---|---|---|
| C=C(BC)C(C)=O.N | 165 ± 2 | 30 ± 2 |
| C=C(BC)C(C)=N.O | 217 ± 2 | 43 ± 2 |


C=CC(C)CC(C)(C)N

| product | barrier (kJ/mol) | reaction energy (kJ/mol) |
|---|---|---|
| C[C@H]1CC(C)(C)N[C@H]1C | 226 ± 3 | -57 ± 3 |
| CC1CCNC(C)(C)C1 | 258 ± 3 | -69 ± 3 |
| C[C@H]1CCC[C@@](C)(N)C1 | 315 ± 9 | -93 ± 3 |
| C=CC(C)C=C(C)C.N | 318 ± 3 | 63 ± 3 |
| C=CC(C)C.CC(C)=N | 419 ± 3 | 62 ± 3 |
| C.C=CC(C)CC(C)=N | 422 ± 9 | 55 ± 3 |


O=C1CCC(O)CN1

| product | barrier (kJ/mol) | reaction energy (kJ/mol) |
|---|---|---|
| OC1=NCC(O)CC1 | 182 ± 2 | 41 ± 2 |
| O[C@]12CC[C@H](CN1)O2 | 257 ± 2 | 69 ± 2 |
| OC1=CCC(O)CN1 | 283 ± 2 | 83 ± 2 |
| O.O=C1CC=CCN1 | 307 ± 2 | 50 ± 2 |
| [O-]C1=CCC(O)C[NH2+]1 | 333 ± 2 | 166 ± 2 |
| N=CC(O)CCC=O | 371 ± 2 | 125 ± 2 |
| CNC(=O)CCC=O | 382 ± 2 | 30 ± 2 |


C=C1C2C(F)=CON12

| product | barrier (kJ/mol) | reaction energy (kJ/mol) |
|---|---|---|
| C=C=N/C=C(/F)C=O | 75 ± 9 | -220 ± 2 |


CN1OCCNC1=C=C=O

| product | barrier (kJ/mol) | reaction energy (kJ/mol) |
|---|---|---|
| CN1OCCN=C1C=C=O | 163 ± 3 | -24 ± 3 |
| C=NC(=C=C=O)NCCO | 246 ± 3 | -92 ± 3 |
| C=NOCCNC#CC=O | 271 ± 3 | 112 ± 3 |
| CNC(=C=C=O)NCC=O | 328 ± 3 | -151 ± 3 |


O=C(Br)CNO.O=C(F)CO

| product | barrier (kJ/mol) | reaction energy (kJ/mol) |
|---|---|---|
| Br.O=C(F)COC(=O)CNO | 68 ± 3 | -31 ± 3 |
| O/C=C(/F)OC(O)(Br)CNO | 194 ± 3 | 76 ± 3 |
| O=C(F)COC(O)(Br)CNO | 203 ± 3 | -27 ± 3 |


CPNC(C)(C)N

| product | barrier (kJ/mol) | reaction energy (kJ/mol) |
|---|---|---|
| CPN=C(C)C.N | 211 ± 2 | 49 ± 2 |
| CC(C)=N.CPN | 255 ± 2 | 55 ± 2 |
| C=C(C)NPC.N | 309 ± 2 | 56 ± 2 |


O=C=C=C1C2NC(=O)N12

| product | barrier (kJ/mol) | reaction energy (kJ/mol) |
|---|---|---|
| O=C=C=C1C=[NH+]C([O-])=N1 | 36 ± 3 | -165 ± 3 |
| N=C=O.O=C=C=C1C=N1 | 114 ± 3 | 17 ± 3 |